Calculated relative energies of isomers, kJ/mol (electronic energies, gas phase; best shapes found; from a machine-learned potential, ±3 kJ/mol)

| isomer | energy |
|---|---|
| C=CB(C)/C(Br)=C/CC(O)=S | 0 |
| C=CB(C)/C(Br)=C/C=C(\O)S | 35 |
| CB1[C@H](C)[C@]1(Br)/C=C/C(O)=S | 76 |

---

| isomer | energy |
|---|---|
| C/C=C\C(N)F | 0 |
| CCC/N=C/F | 3 |
| CC[C@H]1N[C@@H]1F | 65 |
| CC/C=[NH+]/[CH-]F | 187 |

---

| isomer | energy |
|---|---|
| CC1C=C(C(=O)C#N)C1 | 0 |
| CC(C=O)CC#CC#N | 15 |
| C[C@H]1CC2=C(C#N)O[C@H]21 | 180 |

---

| isomer | energy |
|---|---|
| C=[N+]1[BH-]2C(C)SC(=O)C21C | 0 |
| C=[N+]1[BH-](C(C)=S)C1(C)C=O | 96 |
| C=C[BH-]1[N+](=C)C1(C)C(O)=S | 102 |

---

| isomer | energy |
|---|---|
| C=C/C(N)=C/CC | 0 |
| C=C/C(N)=C\CC | 6 |
| CCC1CCC1=N | 13 |
| CCC1CC=C1N | 34 |
| CCCCC=C=N | 39 |

---

| isomer | energy |
|---|---|
| C[C@H]1C[C@@H](O)N=C1O | 0 |
| C=C(C)C(O)NC=O | 40 |
| C=C1C[C@H](O)N[C@H]1O | 79 |
| C=C(C)C(O)/N=C/O | 96 |
| CC1(C)C(O)N1C=O | 111 |

---

| isomer | energy |
|---|---|
| N#CC1=NN(Cl)C(F)O1 | 0 |
| N#CC(=O)/N=N\C(F)Cl | 6 |
| N#CC1=NN(F)C(Cl)O1 | 109 |
| N#C/C([O-])=N/[N+](F)=C\Cl | 177 |
| N#CC1(Cl)[N-][N+](F)=CO1 | 245 |

---

| isomer | energy |
|---|---|
| C[C@H](O)N(C(=O)O)[C@H](C)C=N | 0 |
| C[C@H](O)N1C(=O)ONC[C@H]1C | 139 |
| C=CCNOC(=O)NC(C)O | 189 |

---

| isomer | energy |
|---|---|
| O=C(Cl)/C=C1\CS1 | 0 |
| O=C(Cl)C#CCS | 73 |
| O=C=C=C(Cl)CS | 85 |
| O=C1C(Cl)=C1CS | 129 |
| OC(Cl)=C=C1CS1 | 158 |
| OC(Cl)=C=C=CS | 162 |

---

| isomer | energy |
|---|---|
| CC(=C=O)N(C)C(N)=O | 0 |
| C/C(C(=O)[O-])=[N+](\C)C=N | 64 |
| CC(=C=O)N(C)NC=O | 164 |
| CC(=C=O)N(C)/C=N/O | 250 |
| CC(=C=O)N(C)C1NO1 | 327 |